Computed reactant, transition state and product (gas phase, electronic energies; machine-learned potential, ±0.6 kcal/mol)

CCC(C)OC(F)(F)F → C/C=C/C.OC(F)(F)F

18
reactant, positions in Å
C -0.077 1.931 0.574
C -0.179 0.471 0.199
C -0.366 0.246 -1.287
C -0.542 -1.219 -1.652
O 1.066 -0.190 0.565
C 1.033 -0.921 1.676
F 0.178 -1.953 1.595
F 2.241 -1.411 1.895
F 0.664 -0.219 2.758
H 0.756 2.393 0.048
H 0.077 2.049 1.644
H -0.994 2.448 0.295
H -0.991 -0.013 0.746
H 0.494 0.670 -1.807
H -1.241 0.821 -1.597
H -0.693 -1.339 -2.723
H 0.335 -1.796 -1.366
H -1.405 -1.647 -1.141

18
transition state, 57.9 kcal/mol above the reactant
C -0.366 -1.679 1.291
C 0.163 -0.424 0.728
C 1.146 -0.369 -0.264
C 1.948 0.885 -0.517
O -1.495 -0.219 -0.799
C -2.052 0.926 -0.817
F -2.968 1.108 0.175
F -1.154 1.974 -0.627
F -2.688 1.235 -1.967
H -0.198 -2.517 0.621
H 0.198 -1.858 2.213
H -1.419 -1.590 1.533
H -0.193 0.510 1.146
H 0.106 -0.304 -0.885
H 1.593 -1.320 -0.533
H 2.827 0.911 0.125
H 1.344 1.770 -0.327
H 2.284 0.920 -1.550

18
product, 10.2 kcal/mol relative to the reactant
C -0.420 -1.673 1.581
C 0.259 -0.431 1.099
C 1.259 -0.405 0.211
C 1.940 0.838 -0.266
O -1.243 -0.133 -1.675
C -1.872 1.026 -1.484
F -2.603 1.035 -0.360
F -1.024 2.060 -1.385
F -2.681 1.252 -2.502
H -0.017 -2.558 1.092
H -0.292 -1.789 2.657
H -1.493 -1.632 1.390
H -0.090 0.511 1.510
H -0.614 -0.269 -0.943
H 1.611 -1.348 -0.198
H 3.010 0.794 -0.062
H 1.531 1.721 0.222
H 1.821 0.960 -1.343

Changing bonds at start, saddle and product (Å; atoms numbered as listed): C2–O5 1.46, 2.26, 3.17; C3–H14 1.09, 1.21, 2.20; O5–H14 2.59, 1.61, 0.97